Hydrogen shift: 12 computed examples (gas phase, electronic energies; closed-shell steps only; machine-learned potential)

reaction energy, barrier in kcal/mol
O=C1[BH2-][S+]=C1C1(Cl)OCO1 → O=C1BSC1C1(Cl)OCO1: -31.6 ± 0.7, 31.6 ± 0.7
CC1C=NC=CO1 → C[C-]1C=NCC=[O+]1: +31.8 ± 0.5, 49.2 ± 0.5
CC1=CCC(N)=C(C)N1 → CC1=C[CH-]C(N)=C(C)[NH2+]1: +47.2 ± 0.6, 57.2 ± 0.7
N=N/C=C1/C=CNO1 → N/N=C\c1ccno1: -31.0 ± 0.6, 63.6 ± 0.6
COC1=NN[C@@H](C#N)[C@@H]1F → COC1=C(F)C(C#N)[NH2+][N-]1: +50.1 ± 0.7, 64.8 ± 0.7
CN1C=CN(S)C1 → CN1[CH-][N+](S)=CC1: +35.2 ± 0.5, 66.2 ± 0.5
CC1=CO[C@@H](C)[C@@H]1C → C[C-]1[O+]=C[C@H](C)[C@H]1C: +47.5 ± 0.3, 67.6 ± 0.3
O[C@]12CC[C@H](CC1)N2 → O[C@@]12[CH-]C[C@@H](CC1)[NH2+]2: +64.1 ± 0.6, 71.5 ± 0.6
BC1=CN(CCl)CO1 → [BH2-]=C1C[N+](CCl)=CO1: +24.7 ± 0.6, 72.9 ± 0.6
C[Si@@H]1CO[C@@]2(C)CC[C@@H]12 → C[Si-]1C[OH+][C@@]2(C)CC[C@@H]12: +67.5 ± 0.6, 75.0 ± 0.6
C[C@@H]1NCC[C@H](O)N1 → C[C@H]1N[C@@H](O)[CH-]C[NH2+]1: +69.0 ± 0.6, 75.2 ± 0.6
C=C1NCN=C1S → C=C1[N-]C[NH+]=C1S: +35.9 ± 0.6, 90.7 ± 0.5